Computed reactions, easiest found (gas phase, no zero-point energy; products apart; closed-shell steps only; machine-learned potential)

Start: C=CC(CBr)NCF
* C=CC(CBr)N=C.F, barrier 44.6 ± 0.6 kcal/mol; ΔE 13.5 ± 0.6 kcal/mol
* C/C=C/CBr.N=CF, barrier 50.2 ± 0.6 kcal/mol; ΔE 8.7 ± 0.6 kcal/mol
* Br.C=CC(=C)NCF, barrier 58.0 ± 0.6 kcal/mol; ΔE 11.9 ± 0.6 kcal/mol
* C=CC(F)CBr.C=N, barrier 89.4 ± 0.6 kcal/mol; ΔE 22.7 ± 0.6 kcal/mol

---

Start: CC1SCCCC1=N
* C/C=C(/N)CCC=S, barrier 57.0 ± 0.6 kcal/mol; ΔE 22.7 ± 0.6 kcal/mol
* C=CCC(=N)C(C)S, barrier 81.6 ± 2.1 kcal/mol; ΔE 21.7 ± 0.6 kcal/mol
* CCCSC(C)C#N, barrier 99.6 ± 0.6 kcal/mol; ΔE 5.3 ± 0.6 kcal/mol

---

Start: CN[C@@H]1O[C@H]1O
* C/N=C/C(O)O, barrier 21.1 ± 0.4 kcal/mol; ΔE -16.7 ± 0.4 kcal/mol
* CNC(O)C=O, barrier 23.0 ± 0.4 kcal/mol; ΔE -16.9 ± 0.4 kcal/mol
* CNC(=O)C=O.[H][H], barrier 55.1 ± 0.5 kcal/mol; ΔE -8.7 ± 0.4 kcal/mol